Computed reactions, easiest found (gas phase, electronic energies; relative to separate molecules; machine-learned potential)

reaction, reaction energy, barrier (kJ/mol)
C=C=CO[C@@H](C(=C)C)[C@H](C)F>>C=C(C=O)C/C(C)=C\C(C)F,-148 ± 3,146 ± 3
CC1=CNNS1.NC/C(S)=C\F>>C[C@@]1([C@@H](F)C(=S)CN)CNNS1,-110 ± 4,98 ± 4
CC1=CNNS1.NC/C(S)=C\F>>C[C@@H]1SNN[C@H]1S/C(=C/F)CN,-96 ± 4,103 ± 4
CC1=CNNS1.NC/C(S)=C\F>>CC1(S/C(=C/F)CN)CNNS1,-97 ± 4,120 ± 9
CC1=CNNS1.NC/C(S)=C\F>>CC1=CN([C@@H](F)[C@@H](S)CN)NS1,-95 ± 4,218 ± 4
C=C=C1SCN=C1N>>C=CC1=[S+]CN=C1[NH-],115 ± 9,218 ± 2
C=C=C1SCN=C1N>>C=C=C1SCNC1=N,33 ± 2,231 ± 2
C=C=C1SCN=C1N>>CC#CSCN=C=N,107 ± 2,250 ± 2
C=C=C1SCN=C1N>>C=NC1(N)C(=C)C1=S,212 ± 2,252 ± 2
C=C=C1SCN=C1N>>C=Cc1scnc1N,-101 ± 2,301 ± 2
C=C=C1SCN=C1N>>C=C=CSCN=C=N,122 ± 2,392 ± 2
C=C=C1SCN=C1N>>C=C=C=C(N)NC=S,107 ± 2,401 ± 2